Easiest reactions found, calculated (electronic energies, gas phase; reactants and products apart; closed-shell steps only)

{"reactant": "BO.CC(=O)OC(C)=O", "reactions_kcal_mol": [{"product": "CC(=O)OC(C)OBO", "barrier": 15, "reaction_energy": -50, "error": 1, "type": "addition"}, {"product": "CC(=O)OC(=O)CBO.[H][H]", "barrier": 42, "reaction_energy": 0, "error": 1}]}


{"reactant": "C=P.FCC(F)(F)F", "reactions_kcal_mol": [{"product": "FPCCC(F)(F)F", "barrier": 57, "reaction_energy": -55, "error": 2}, {"product": "FCC(F)(F)CPF", "barrier": 67, "reaction_energy": -40, "error": 1}, {"product": "CPC(F)C(F)(F)F", "barrier": 74, "reaction_energy": -27, "error": 1, "type": "addition"}, {"product": "FCPC(F)(F)CF", "barrier": 81, "reaction_energy": -7, "error": 1}]}


{"reactant": "C=COC.FCc1cccs1", "reactions_kcal_mol": [{"product": "CO[C@@H]1C[C@@H]2C=C[C@@]1(CF)S2", "barrier": 34, "reaction_energy": -6, "error": 1, "type": "[4+2] cycloaddition"}, {"product": "CO[C@@H](C)[C@H]1C=CS/C1=C\\F", "barrier": 45, "reaction_energy": -4, "error": 1, "type": "addition"}, {"product": "CO[C@@H](C)[C@H]1C=CS/C1=C/F", "barrier": 45, "reaction_energy": -3, "error": 1, "type": "addition"}, {"product": "COCCC1C=CS/C1=C/F", "barrier": 52, "reaction_energy": -1, "error": 1, "type": "addition"}, {"product": "C=CC(F)c1cccs1.CO", "barrier": 92, "reaction_energy": -4, "error": 1}]}